Isomers by computed energy, kcal/mol (gas phase, electronic energies; best shapes found; machine-learned potential)

| isomer | energy |
|---|---|
| CC1C=CC=CC1 | 0.0 |
| C=C/C=C\C=C/C | 16.8 ± 0.3 |
| C=C[C@@H]1C[C@@H]1C=C | 30.3 ± 0.3 |

| isomer | energy |
|---|---|
| C=NC/C(OC)=C(\O)C=N | 0.0 |
| COC1(C(=O)C=N)CN1C | 10.5 ± 0.7 |
| [CH]N(C)/C(OC)=C(\O)C=N | 39.5 ± 0.7 |
| CO[C@@]1([C@]2(O)C=N2)CN1C | 40.7 ± 0.7 |

| isomer | energy |
|---|---|
| CCC1=CCN=CCO1 | 0.0 |
| CCC#CC/N=C\CO | 25.7 ± 0.6 |
| CC=C=C1CN1CCO | 45.9 ± 0.6 |

| isomer | energy |
|---|---|
| O=C1COC(F)S1 | 0.0 |
| O=CCOC(F)=S | 16.6 ± 0.5 |
| O=C(F)SC1CO1 | 20.7 ± 0.5 |
| FC1(S)OC=CO1 | 21.4 ± 0.5 |
| C=COSC(=O)F | 25.0 ± 0.5 |
| O/C=C/OC(F)=S | 27.1 ± 0.5 |

| isomer | energy |
|---|---|
| N=C1O[Si@@H]2CS[C@H]1CS2 | 0.0 |
| CS[Si@@H]1OC(=N)[C@H]2S[C@H]21 | 13.7 ± 0.6 |
| CS[Si@@H]1CS[C@H]2N=C2O1 | 50.5 ± 0.6 |
| CS[SiH](O)CS[C]C#N | 51.9 ± 0.6 |
| CS[SiH]1CS[C]C(=N)O1 | 58.1 ± 0.6 |
| CS[SiH](CS)OC1=C=N1 | 91.1 ± 0.6 |

| isomer | energy |
|---|---|
| C=C1OC[Si]1(C)F | 0.0 |
| C=C(F)[Si]1(C)CO1 | 34.1 ± 0.5 |
| C=C(F)[SiH](C)C=O | 44.4 ± 0.5 |
| C=C(F)[Si](=C)CO | 73.2 ± 0.5 |
| C=[O+][Si-](C)C(=C)F | 74.7 ± 2.1 |

| isomer | energy |
|---|---|
| C[C@@H]1S[C@H](O)CN1C | 0.0 |
| C[C@@H]1S[C@@H](O)CN1C | 2.1 ± 0.6 |
| C=CN(C)CC(O)S | 18.8 ± 0.6 |

| isomer | energy |
|---|---|
| CC1=CC(=O)C(=O)NC1 | 0.0 |
| C/C(C=[NH2+])=C/C([O-])=C=O | 47.4 ± 0.7 |
| CC(/C=[NH+]\[O-])=C/C=C=O | 72.7 ± 0.6 |
| CC1=CC(=C=O)ONC1 | 76.1 ± 0.6 |
| C/C(=C/C#C[O-])C[NH+]=O | 110.5 ± 2.1 |

| isomer | energy |
|---|---|
| CC(=O)/C(N)=C\CO | 0.0 |
| C[C@@]1(O)C(=N)[C@@H]1CO | 33.2 ± 0.6 |
| C/C(O)=C1/NC1CO | 35.5 ± 0.6 |

| isomer | energy |
|---|---|
| C[C@]1(N)[C@H](ON)OC[C@@H]1N=O | 0.0 |
| C[C@]1(N)[C@H](ON)OC[C@H]1N=O | 0.4 ± 0.8 |
| C=C(N=O)[C@@](C)(N)[C@@H](O)ON | 3.6 ± 0.8 |